Computed activation energies (gas phase, no zero-point energy; closed-shell steps only)

product, barrier (kcal/mol)

From CC1=CCN(N)CC1
CC12CCN(CC1)N2	76.8 ± 0.6
From CC(CN)CCNO
CC(CN)CC=N.O	61.1 ± 0.6  (loss of water)
NCC1CCNC1.O	72.7 ± 2.1  (loss of water)
C=C(C)CCNO.N	75.4 ± 0.6  (loss of ammonia)
C=N.CCCCNO	104.6 ± 0.6